Easiest reactions found, calculated (electronic energies, gas phase; reactants and products apart; closed-shell steps only; machine-learned potential)

product, barrier, reaction energy (kJ/mol)

**C[C@@]1(C[C@@H](CCl)[C@@H](O)Cl)CS1**
C[C@@]1(C[C@H](C=O)CCl)CS1.Cl	150 ± 3	+52 ± 3
CC1(C/C(=C\O)CCl)CS1.Cl	224 ± 3	+60 ± 3
C/C(=C/S)C[C@@H](CCl)[C@@H](O)Cl	233 ± 9	+6 ± 3
C/C(=C/[C@@H](CCl)[C@@H](O)Cl)CS	237 ± 3	+18 ± 3
C=C(CS)C[C@@H](CCl)[C@@H](O)Cl	241 ± 3	+16 ± 3
C/C(=C\[C@@H](CCl)[C@@H](O)Cl)CS	251 ± 3	+15 ± 3
CC(=S)CC[C@@H](CCl)[C@@H](O)Cl	313 ± 9	-8 ± 3
CC1(C/C(=C/Cl)CCl)CS1.O	340 ± 3	+62 ± 3
**C=CCN/C=C/OC(C)=O**
C=CCC(C=N)OC(C)=O	167 ± 3	-51 ± 3
C=CC.CC(=O)OC=C=N	258 ± 3	+108 ± 3
C=CC/N=C/COC(C)=O	258 ± 3	-22 ± 3
CC(=O)O[C@@H]1C=NC[C@@H]1C	280 ± 3	-116 ± 3
**CC[C@@H]1C(=S)NC[C@@H]1C**
CC[C@@H]1C(S)=NC[C@@H]1C	173 ± 3	+49 ± 3
CCC1=C(S)NCC1C	295 ± 3	+79 ± 3
C=CCN/C(S)=C/CC	312 ± 3	+164 ± 3
CC[C@H](C=S)[C@@H](C)C=N	367 ± 3	+133 ± 3
CC[C@@H]1[C@]2(S)NC[C@]12C	427 ± 9	+219 ± 3
C=NC(=S)C(CC)CC	480 ± 3	+119 ± 3
**C=CNC(C=C)C(=O)OC**
COC(=O)/C=C/CCC=N	176 ± 3	-37 ± 3
C=C/C=C(\OC)OCC=N	245 ± 3	+115 ± 3
C=C[C@@H]1N=CC[C@@]1(O)OC	252 ± 3	+16 ± 3
C=CC(/N=C/C)C(=O)OC	286 ± 3	-5 ± 3
COC(=O)C1CCCC=N1	309 ± 3	-89 ± 3
COC(=O)[C@@H]1N=CC[C@@H]1C	310 ± 3	-93 ± 3
**CCBr.ClCOC1=CC1**
C=C(CC(C)Br)OCCl	197 ± 3	-258 ± 3
**CC(F)C(F)=S.C[C@@]12N[C@@H]1[C@@H]2F**
CC(F)C(F)([S-])[NH+]1C2C(F)C21C	41 ± 4	-11 ± 4
**C=CC[C@@](F)(CF)[C@H](C)F**
C=CC/C(=C/F)C(C)F.F	277 ± 3	+64 ± 3
C=CC/C(=C\F)C(C)F.F	285 ± 3	+62 ± 3
C=CC.CC(F)/C(F)=C/F	297 ± 3	+126 ± 3
**CCC1=C(NC)OCCO1**
C=C.CCC(=O)C(=O)NC	195 ± 3	-53 ± 3
CCC(=C=NC)OCCO	289 ± 3	+97 ± 3
CC/C(=C\NC)OCC=O	340 ± 3	+40 ± 3
CCC1(C)OCCOC1=N	359 ± 9	-67 ± 3